Isomers, calculated energies in eV (gas phase, no zero-point energy; best shapes found; ±0.03 eV)

C#C/C=C/O[Si](C)(C)O < C#CC(=C)O[Si](C)(C)O < C#CC1CO[Si](C)(C)O1 < C[Si]1(C)OC=C=CCO1 < C[Si]1(C)OC=C2CC2O1 < C#CC(O)CO[Si](=C)C
0.00, 0.05, 0.17, 0.42, 0.45, 3.35

CCC1(O)CCCC(=S)N1 < CCCC1(O)CCC(=S)N1 < O[C@@]12CCC[C@@](S)(CC1)N2 < NC1(S)CCCC(=O)CC1 < NC1(S)CC=C(O)CCC1 < O[C@@]12CCC[C@@]([S-])(CC1)[NH2+]2 < O[C@@]12[CH-]CC[C@@](S)(CC1)[NH2+]2 < O[C@]12C[CH-][C@](S)(CCC1)[NH2+]2
0.00, 0.03, 0.15, 0.40, 0.91, 1.01, 3.07, 3.15

O=C1N=CCCN1CCF < OC1=NC=CCN1CCF < O=C=NCC/C=N/CCF < O=C=NCCC/N=C/CF < O=C=NCCC/N=C\CF < [C-]#[N+]C(=O)N(CC)CCF < O=C/N=C\C/C=N/CCF
0.00, 0.34, 0.35, 0.53, 0.64, 0.88, 1.20

CCCNC(=O)CS < OC1(CS)CCCN1 < NCCCC(=O)CS < OC1(CS)C[CH-]C[NH2+]1
0.00, 0.41, 0.60, 3.24

CSCC[C@@H](C)O[Si@]1(C)CO1 < CSCC[C@H]1C[C@@H](O)[Si@@H](C)O1 < CSCC[C@@H](C)O[Si@H](C)C=O < CSCCC(C)O/[Si](C)=C/O
0.00, 0.21, 0.54, 1.85

C[C@@]1(Cl)C[C@@H](O)N[C@H]1N < CC(Cl)(CC=O)C(N)N < CC(C=O)(CCl)C(N)N
0.00, 0.27, 0.48

C=C(SC)C(C)(C)F < C=C(CC(C)F)SC < CSC(CF)=C(C)C
0.00, 0.03, 0.22

CC/C(C)=C/C[SiH3] < C=CC(C)([SiH3])CC < CC[C@@H](C)[C@@H]1C[SiH2]1
0.00, 0.21, 0.51